Computed reactant, transition state and product (gas phase, electronic energies; ±0.02 eV)

C/N=C\[C@@H](SS)[C@@H](C)F → C/[NH+]=C\[C@@H](S[S-])[C@@H](C)F ([1,5] hydrogen shift)

19
reactant, positions in Å
C -2.507 0.727 0.381
N -1.679 -0.224 1.106
C -0.448 -0.326 0.817
C 0.339 0.432 -0.225
S 0.881 2.052 0.432
S 1.807 1.549 2.179
C 1.502 -0.400 -0.740
C 1.058 -1.704 -1.361
F 2.165 0.336 -1.715
H -1.969 1.604 0.019
H -3.305 1.057 1.041
H -2.973 0.219 -0.465
H 0.127 -1.041 1.402
H -0.294 0.704 -1.072
H 0.727 1.494 2.974
H 2.212 -0.570 0.071
H 0.549 -2.329 -0.630
H 1.923 -2.245 -1.737
H 0.378 -1.509 -2.189

19
transition state, 1.25 eV above the reactant
C -2.003 1.140 1.002
N -1.110 0.144 1.589
C -0.189 -0.389 0.826
C 0.363 0.250 -0.356
S 1.123 1.871 0.406
S 0.963 1.745 2.429
C 1.400 -0.569 -1.088
C 0.823 -1.820 -1.708
F 1.920 0.221 -2.105
H -1.444 2.010 0.647
H -2.713 1.451 1.761
H -2.540 0.691 0.170
H 0.466 -1.090 1.336
H -0.367 0.673 -1.044
H -0.467 0.697 2.424
H 2.225 -0.801 -0.412
H 0.446 -2.489 -0.935
H 1.593 -2.341 -2.273
H 0.004 -1.565 -2.379

19
product, +0.45 eV relative to the reactant
C -1.978 0.727 1.258
N -0.797 0.000 1.712
C 0.240 -0.332 0.958
C 0.602 0.389 -0.255
S 1.732 1.444 0.770
S 0.602 2.752 1.724
C 1.379 -0.413 -1.272
C 0.534 -1.462 -1.956
F 1.854 0.464 -2.233
H -1.686 1.623 0.720
H -2.540 1.035 2.133
H -2.599 0.084 0.632
H 0.909 -1.092 1.333
H -0.177 0.997 -0.707
H -0.815 -0.358 2.651
H 2.252 -0.865 -0.794
H 0.188 -2.201 -1.235
H 1.121 -1.967 -2.721
H -0.330 -0.997 -2.428

Changing bonds at start, saddle and product (Å; atoms numbered as listed): S6-H15 1.34, 1.77, 3.54; N2-H15 3.50, 1.19, 1.00


CC(N)C=S → CC1(N)CS1

12
reactant, positions in Å
C 0.395 -0.889 0.924
C -0.023 -0.100 -0.299
N -1.450 0.218 -0.217
C 0.716 1.203 -0.465
S 2.143 1.601 0.171
H 1.456 -1.120 0.889
H -0.164 -1.823 0.972
H 0.195 -0.311 1.824
H 0.224 -0.692 -1.195
H -1.783 0.616 -1.086
H -1.982 -0.628 -0.061
H 0.200 1.921 -1.103

12
transition state, 1.39 eV above the reactant
C 0.306 -0.873 1.034
C -0.178 0.058 -0.019
N -1.507 0.067 -0.304
C 0.706 1.032 -0.583
S 2.241 1.468 0.001
H 1.361 -1.085 0.884
H -0.282 -1.789 1.060
H 0.220 -0.364 1.995
H 0.695 -0.106 -1.138
H -1.847 0.743 -0.966
H -2.010 -0.802 -0.268
H 0.219 1.650 -1.342

12
product, -0.36 eV relative to the reactant
C 0.390 -1.126 0.731
C -0.056 0.154 0.083
N -1.439 0.418 0.263
C 0.550 0.567 -1.188
S 1.172 1.569 0.203
H 1.448 -1.293 0.557
H -0.187 -1.956 0.321
H 0.222 -1.088 1.807
H 1.282 -0.089 -1.639
H -1.698 1.309 -0.137
H -1.680 0.436 1.244
H -0.079 1.099 -1.891

Changing bonds at start, saddle and product (Å; atoms numbered as listed): C2-H9 1.10, 1.43, 2.19; C2-S5 2.79, 2.80, 1.88; C4-H9 2.09, 1.27, 1.08